Computed barriers and reaction energies (gas phase, electronic energies; products apart; ±0.6 kcal/mol)

reactant: C[C:1](C(=O)C(=N)F)([OH:2])[Cl:3]
product: C[C:1](C(=O)C(=N)F)=[O:2].[ClH:3]
bonds: broken C1–Cl3, O2–H4; formed Cl3–H4
barrier: 34.7 kcal/mol
reaction energy: +14.1 kcal/mol

reactant: N=C(F)C(=O)[C:2](O)([CH3:1])[Cl:3]
product: N=C(F)C(=O)[CH:2](O)[CH2:1][Cl:3]
bonds: broken C1–H4, C2–Cl3; formed C1–Cl3, C2–H4
barrier: 75.6 kcal/mol
reaction energy: +4.9 kcal/mol

reactant: O=[C:3](C(F)=[NH:4])[C:2](O)(Cl)[CH3:1]
product: O=[C:3]=C(F)[NH2:4].O[C:2](Cl)=[CH2:1]
bonds: broken C1–H5, C2–C3; formed N4–H5
barrier: 78.0 kcal/mol
reaction energy: +53.4 kcal/mol

reactant: C[C:1](Cl)([OH:2])[C:3](=O)C(=N)F
product: C[C:1](Cl)=[O:2].N=C(F)[CH:3]=O
bonds: broken C1–C3, O2–H4; formed C3–H4
barrier: 94.8 kcal/mol
reaction energy: +12.5 kcal/mol

reactant: N=C(F)C(=O)[C:2](Cl)([CH3:1])[OH:3]
product: N=C(F)C(=O)[C:2](Cl)=[O:3].[CH4:1]
bonds: broken C1–C2, O3–H4; formed C1–H4
barrier: 99.4 kcal/mol
reaction energy: +18.7 kcal/mol